[1,3] shift of a group: 10 computed examples (electronic energies, gas phase; closed-shell steps only; from a machine-learned potential)

reaction energy, barrier in eV
C=COC(=C=O)SN=O → C=COC(=S)C(=O)N=O: -0.33 ± 0.09, 0.49 ± 0.03
CSC(=S)OC(=O)F → CSC(=O)SC(=O)F: -0.35 ± 0.02, 0.83 ± 0.02
C[C@H]1COC(=N)C[C@@H]1CO → C[C@H]1CNC(=O)C[C@@H]1CO: -0.81 ± 0.03, 3.63 ± 0.03
CC(C)C(N[N+](=O)[O-])C(=O)O → CC(C)C(O[N+](=N)[O-])C(=O)O: 0.64 ± 0.03, 3.18 ± 0.03
C[C@H]1CC[C@](C)(O)C(=S)O1 → C[C@H]1CC[C@](C)(O)C(=O)S1: -0.54 ± 0.03, 2.54 ± 0.03
O=CSC#CBr → S=COC#CBr: 1.00 ± 0.02, 2.50 ± 0.02
C#CC(C)(Cl)CCl → CC(=C=CCl)CCl: -0.06 ± 0.02, 2.39 ± 0.02
C/C=C/C(C)(F)SCC → CCS/C(C)=C/C(C)F: 0.04 ± 0.03, 2.25 ± 0.03
CN1[C@H](N)C(=S)[C@H]1Cl → CN1C=C(SCl)C1N: 0.48 ± 0.02, 1.37 ± 0.02
C=C=N[C@]1(C)N[C@@H]1C → C=C1N=C(C)NC1C: -1.94 ± 0.02, 2.15 ± 0.03